Computed reactions and their energies (gas phase, no zero-point energy; relative to separate molecules; products apart, ions in contact; closed-shell steps only)

product, reaction energy (kcal/mol)

Reactions of NC1(N)OC1O.O=c1[nH]c(F)no1
N[C@]1([NH3+])O[C@@H]1O.[O-]c1nc(F)no1	+8.6 ± 0.9
NC1(N)O[C@H]1O[C@@]1(O)NC(F)=NO1	+6.1 ± 0.9
N[C@]1(N[C@@]2(O)NC(F)=NO2)O[C@H]1O	+5.1 ± 0.9

* * *

Reactions of C#C[C@]12O[C@H]1P2.N/C=C(/N)CCl
N=C[C@@](N)(/C=C/[C@]12O[C@H]1P2)CCl	-40.5 ± 0.8
N=C(CCl)[C@@H](N)/C=C/[C@]12O[C@H]1P2	-42.4 ± 0.8

* * *

Reactions of CC1=C(O)CNC1
C=C1CNCC1=O.[H][H]	+25.7 ± 0.5
CC1CNCC1=O	-11.2 ± 0.5
CNCC(C)=C=O	+11.7 ± 0.5
C=NC/C(C)=C/O	+14.1 ± 0.5

* * *

Reactions of CSCC(=O)S.FC1=NC2=C(N1)S2
CSCC(=O)N1C(F)=NC2=C1S2.S	+2.4 ± 0.9

* * *

Reactions of SC1CCNS1.c1nnns1
S[C@H]1CCN([C@@H]2NN=NS2)S1	-3.8 ± 0.8

* * *

Reactions of C/C(P)=C\N.COC(C)N=S
CO/C(C)=N\SC(C)(P)CN	-41.5 ± 0.8
C=C(P)[C@H](N)N(S)[C@H](C)OC	-25.5 ± 0.8
CO[C@H](C)N1SP[C@@H](C)[C@H]1N	-54.2 ± 0.8
C[C@H]1NS[C@@H](N)[C@](C)(P)CO1	-50.2 ± 0.8

* * *

Reactions of CC1([SiH3])N=C(C(=O)Br)CON1
CC(=N)/N=C(\CO[SiH3])C(=O)Br	-50.3 ± 0.8
C/C(=N/C1(C(=O)Br)CO1)N[SiH3]	-34.7 ± 0.8

* * *

Reactions of BON=C=C=NOC
B=O.CO/N=C/C#N	-84.1 ± 0.6
B[O-].CO[N+]#CC#N	+10.6 ± 2.1
BO/N=C/C#N.C=O	-60.9 ± 0.6
BO/N=C\C#N.C=O	-60.9 ± 0.6

* * *

Reactions of NCC/C=C(\F)CN
C=CC(F)CN.C=N	+24.6 ± 0.6
C=C/C=C(\F)CN.N	+12.0 ± 0.6
C=C(F)/C=C/CN.N	+12.2 ± 0.6
NCCCC1(F)CN1	+9.4 ± 0.6

* * *

Reactions of C=C1N=CCN1Br
BrCC1=NCC=N1	-31.1 ± 0.5
Cc1nccn1Br	-22.7 ± 0.5

* * *

Reactions of C=NP1C(CC)=CC1C
C=N/P=C(/C=C/C)CC	-0.3 ± 0.6
C=N/P=C(/C=C\C)CC	+3.5 ± 0.6
C=C/C=C(CC)\P=N/C	+7.2 ± 0.6
C#N.CCC1=PC(C)C1	+10.3 ± 0.6
CC=C=CC(C)/P=N/C	+19.4 ± 0.7
CCC12C=C(C)P1N2C	+15.7 ± 0.6

* * *

Reactions of O=C1OC(=S)CSC1=O
O=C1CSC(=O)C(=O)S1	-7.4 ± 0.6
O=C1OC(=S)CS1.[C-]#[O+]	-8.3 ± 0.6
O=C(O)C(=O)SC=C=S	+8.1 ± 0.6
O=c1oc(S)csc1=O	+4.4 ± 0.6
O=C=C1OSC(=O)CS1	+37.1 ± 0.6
C=C1OC(=O)C(=S)OS1	+31.7 ± 0.6